Calculated reaction energies (gas phase, no zero-point energy; reactants and products apart; closed-shell steps only; from a machine-learned potential, ±0.6 kcal/mol)

Reactions of CC[C@]1(Br)[C@H](C)C[C@@H]1F
  Br.CCC1=C(C)CC1F   ΔE 22.1 kcal/mol
  Br.CCC1=C(F)CC1C   ΔE 23.9 kcal/mol
  CC[C@@]1(Br)C=C[C@H]1C.F   ΔE 19.0 kcal/mol
  C=C[C@@](Br)(CC)[C@H](C)F   ΔE 1.4 kcal/mol

Reactions of C/N=C\C(C)(CN)SCPC
  C=N.CN/C=C(\C)SCPC   ΔE 18.4 kcal/mol
  C=N/C=C(\C)CN.CPCS   ΔE 15.0 kcal/mol
  C.C=N/C=C(/CN)SCPC   ΔE 14.5 kcal/mol
  C/N=C\C(C)SCPC.C=N   ΔE 18.1 kcal/mol

Reactions of CC(=C=N)NCO
  C=[NH+][C-](C)C(=N)O   ΔE -7.8 kcal/mol
  CC(=C\[NH-])/[NH+]=C\O   ΔE 14.8 kcal/mol
  C=O.CC(N)=C=N   ΔE 19.2 kcal/mol
  C=O.CC(=N)C=N   ΔE 0.8 kcal/mol
  CC1=C(N)OCN1   ΔE -18.6 kcal/mol
  C=NC(C)=C=N.O   ΔE 12.3 kcal/mol
  C=C(C#N)NCO.[H][H]   ΔE 6.5 kcal/mol

Reactions of CC(C)(C)CC([SiH3])C#N
  CC(C)(C)CC1[SiH2]C1=N   ΔE 40.0 kcal/mol
  CC1(C)C[SiH2]C(C#N)C1.[H][H]   ΔE 11.0 kcal/mol
  CC(C)(C)CC[SiH2]C#N   ΔE -13.4 kcal/mol
  CC(C)(C)[C@@H]1C(=N)[C@H]1[SiH3]   ΔE 33.7 kcal/mol
  C.CC(C)=CC([SiH3])C#N   ΔE 18.6 kcal/mol

Reactions of C=C(O)C=C=O.O=C1PC1F
  O=C1C=C(O)C[C@@]2(O1)P[C@@H]2F   ΔE -58.6 kcal/mol
  C=C(C=C=O)OC(=O)C(F)P   ΔE -43.1 kcal/mol
  O=C1C=C(O)CO[C@@]12P[C@@H]2F   ΔE -45.7 kcal/mol
  CC(O)(C=C=O)OC1=[PH]=C1F   ΔE -4.5 kcal/mol
  O=C=C[C@@H](O)COC1=P[C@@H]1F   ΔE -13.6 kcal/mol

Reactions of CCOC1C=C1.N/C=C(/N)Br
  CCO[C@@H]1C[C@H]1[C@@H](N)C(=N)Br   ΔE -54.4 kcal/mol